Calculated barriers (electronic energies, gas phase; closed-shell steps only; ±0.9 kcal/mol)

O=C(O)C/C=C/c1cccc([SiH3])c1

| product | barrier (kcal/mol) |
|---|---|
| C/C=C/c1cccc([SiH3])c1.O=C=O | 75 |